Calculated barriers for different R in [R]CC=C=O with phenol (addition) (gas phase, electronic energies; relative to separate molecules; lowest routes found)

R = silyl: O=C=CC[SiH3].Oc1ccccc1 → O=C(CC[SiH3])Oc1ccccc1

barrier, reaction energy (kJ/mol)
dimethylphosphino: 157 ± 4, -146 ± 4
silyl: 148 ± 4, -149 ± 4
H: 151 ± 2, -149 ± 2
chloro: 152 ± 4, -148 ± 4
mercapto: 157 ± 4, -149 ± 4